Easiest reactions found, calculated (electronic energies, gas phase; reactants and products apart; closed-shell steps only; machine-learned potential)

Start: CCCCC(C)CN
1. C=C(C)CCCC.N; Ea = 75.6 ± 0.6 kcal/mol; reaction energy 11.6 ± 0.6 kcal/mol  (loss of ammonia)
2. C=C.CCC(C)CN; Ea = 94.3 ± 2.1 kcal/mol; reaction energy 25.4 ± 0.6 kcal/mol  (loss of ethylene)
3. C.CCC/C=C/CN; Ea = 95.2 ± 2.1 kcal/mol; reaction energy 19.3 ± 0.6 kcal/mol  (loss of methane)
4. C=N.CCCCCC; Ea = 104.2 ± 0.6 kcal/mol; reaction energy 21.6 ± 0.6 kcal/mol
5. CCCCC(C)(C)N; Ea = 111.5 ± 0.6 kcal/mol; reaction energy -4.4 ± 0.6 kcal/mol

Start: CC#COC(N)O
1. CC=C=O.NC=O; Ea = 11.5 ± 0.6 kcal/mol; reaction energy -28.5 ± 0.5 kcal/mol
2. CC=C=O.N=CO; Ea = 17.6 ± 0.5 kcal/mol; reaction energy -17.8 ± 0.5 kcal/mol
3. CC#CO.NC=O; Ea = 21.4 ± 0.5 kcal/mol; reaction energy 0.5 ± 0.5 kcal/mol
4. CC#COC=O.N; Ea = 40.1 ± 0.5 kcal/mol; reaction energy 5.4 ± 0.5 kcal/mol  (loss of ammonia)

Start: CC1=C2CC(N1)O2
1. C[C@@]12[C]O[C@@H](C1)N2; Ea = 11.5 ± 0.5 kcal/mol; reaction energy -22.4 ± 0.5 kcal/mol  ([1,2] shift of a group)
2. CC1=C([O-])CC=[NH+]1; Ea = 30.7 ± 2.1 kcal/mol; reaction energy -77.5 ± 0.5 kcal/mol  (ring opening)

Start: CCC1=CCC1C
1. C=C/C(=C/C)CC; Ea = 35.1 ± 0.3 kcal/mol; reaction energy -8.7 ± 0.3 kcal/mol  (ring opening)
2. C=C/C(=C\C)CC; Ea = 40.7 ± 0.3 kcal/mol; reaction energy -8.0 ± 0.3 kcal/mol  (ring opening)
3. C=CC/C=C/CC; Ea = 73.1 ± 2.0 kcal/mol; reaction energy -3.4 ± 0.3 kcal/mol
4. CC[C@@H]1[C@H]2C[C@@]12C; Ea = 78.9 ± 0.3 kcal/mol; reaction energy 16.9 ± 0.3 kcal/mol
5. CC[C@@]12CC[C@@H]1C2; Ea = 83.1 ± 0.3 kcal/mol; reaction energy 6.5 ± 0.3 kcal/mol
6. C.CCC1=CC=C1; Ea = 98.0 ± 2.0 kcal/mol; reaction energy 56.3 ± 0.3 kcal/mol  (loss of methane)

Start: CCPC(N)OCS
1. C=S.CCPC(N)O; Ea = 42.0 ± 0.6 kcal/mol; reaction energy 19.0 ± 0.6 kcal/mol
2. CC/P=C/N.OCS; Ea = 46.0 ± 0.6 kcal/mol; reaction energy 12.2 ± 0.6 kcal/mol
3. CCPC=N.OCS; Ea = 48.1 ± 0.6 kcal/mol; reaction energy 15.2 ± 0.6 kcal/mol
4. CC/P=C\OCS.N; Ea = 56.5 ± 0.6 kcal/mol; reaction energy 15.4 ± 0.6 kcal/mol  (loss of ammonia)
5. CCP.N=COCS; Ea = 65.0 ± 0.6 kcal/mol; reaction energy 12.4 ± 0.6 kcal/mol

Start: COP(C)OCCCl
1. C=COP(C)OC.Cl; Ea = 63.0 ± 0.6 kcal/mol; reaction energy 16.4 ± 0.6 kcal/mol  (loss of hydrogen chloride)
2. COP(C)OC(C)Cl; Ea = 66.8 ± 0.6 kcal/mol; reaction energy -5.7 ± 0.6 kcal/mol
3. COPC.O=CCCl; Ea = 68.0 ± 0.6 kcal/mol; reaction energy 38.0 ± 0.6 kcal/mol
4. C=O.CPOCCCl; Ea = 70.6 ± 0.6 kcal/mol; reaction energy 39.7 ± 0.6 kcal/mol  (loss of formaldehyde)
5. C=CCl.COP(C)O; Ea = 70.8 ± 0.6 kcal/mol; reaction energy 15.3 ± 0.6 kcal/mol
6. COP1CCCO1.Cl; Ea = 83.5 ± 0.6 kcal/mol; reaction energy -0.6 ± 0.6 kcal/mol  (loss of hydrogen chloride)

Start: F/C=C1/OC1F.O/C=C/CBr
1. O=C[C@@H](CBr)[C@@H](F)[C@H]1O[C@H]1F; Ea = 28.9 ± 0.8 kcal/mol; reaction energy -46.4 ± 0.8 kcal/mol  (addition)

Start: CNC1=N[Si@@H](Cl)[C@](C)(O)C1
1. C/N=C1\C[C@@](C)(O)[Si@H](Cl)N1; Ea = 46.2 ± 0.7 kcal/mol; reaction energy 2.0 ± 0.7 kcal/mol  ([1,3] hydrogen shift)
2. CNC1=N[SiH](Cl)C(C)=C1.O; Ea = 60.5 ± 0.7 kcal/mol; reaction energy 8.3 ± 0.7 kcal/mol  (loss of water)
3. CN/C(C)=N/[SiH](Cl)C(C)=O; Ea = 85.3 ± 0.7 kcal/mol; reaction energy 4.2 ± 0.7 kcal/mol
4. CN=C=N[SiH](Cl)C(C)(C)O; Ea = 88.7 ± 0.7 kcal/mol; reaction energy 9.9 ± 0.7 kcal/mol